Computed reactions and their energies (gas phase, no zero-point energy; reactants and products apart; closed-shell steps only; from a machine-learned potential, ±3 kJ/mol)

reaction, reaction energy (kJ/mol)
CCc1cc(C)sc1N>>C.C=C1C=C(C)SC1=N,93
CCc1cc(C)sc1N>>CC/C(C=N)=C/C(C)=S,121
CCc1cc(C)sc1N>>CCC1C=C(C)SC1=N,28
CCc1cc(C)sc1N>>C=C=C/C(CC)=C(/N)S,185
CCc1cc(C)sc1N>>C=C1C=C(CC)C(N)S1,53
CCc1cc(C)sc1N>>CCC1=CC(C)SC1=N,13
C/C=N/C(=O)S.C=C(Cl)NO>>CC(C/C(Cl)=[NH+]/[O-])/N=C(\O)S,-44
C/C=N/C(=O)S.C=C(Cl)NO>>CC(C/C(Cl)=N/O)NC(=O)S,-184
C/C=N/C(=O)S.C=C(Cl)NO>>C/C=N/C(O)(S)C/C(Cl)=N/O,-79
CC1=CCCNC1F>>CC1=CCCN=C1.F,53
CC1=CCCNC1F>>C=C[C@@H](C)[C@H](F)N=C,91
CC1=CCCNC1F>>C=CNC(F)C(=C)C,80
CC1=CCCNC1F>>C[C@@]12CCCN1[C@H]2F,72
C#CC(=C=C(O)S)CO>>C=C1C(CO)=C1C(O)=S,-44
C#CC(=C=C(O)S)CO>>C#C/C(=C\C(O)=S)CO,-136
C#CC(=C=C(O)S)CO>>C=C1C(CO)=C1C(=O)S,-56
C#CC(=C=C(O)S)CO>>C#CC#CC(O)S.C=O,80
C#CC(=C=C(O)S)CO>>C=C=C=C=C(O)S.C=O,89
C#CC(=C=C(O)S)CO>>C#CC(=C=C=O)CO.S,46